Calculated reactions, lowest barriers found (gas phase, no zero-point energy; products apart; from a machine-learned potential)

Reactions of OB(O)C/C=[NH+]\[B-](F)(F)F
* OB(O)CC(F)NB(F)F, energy change 19.9 ± 0.7 kcal/mol   barrier 49.6 ± 0.7 kcal/mol
* OB1CC(O)[NH+]1[B-](F)(F)F, energy change 35.2 ± 0.7 kcal/mol   barrier 72.7 ± 0.7 kcal/mol
* OB(O)/C=C\[NH2+][B-](F)(F)F, energy change 7.5 ± 0.7 kcal/mol   barrier 87.1 ± 0.7 kcal/mol
* C#N.CB(O)O.FB(F)F, energy change 40.0 ± 0.7 kcal/mol   barrier 108.4 ± 0.7 kcal/mol

Reactions of CC1=C=C(OOF)SOCC1
* CC1=C(F)C(O[O-])=[S+]OCC1, energy change -65.9 ± 0.8 kcal/mol   barrier 17.4 ± 2.2 kcal/mol

Reactions of CC1(O)SCC1=O
* CC(=O)C(=O)CS, energy change -3.6 ± 0.5 kcal/mol   barrier 30.4 ± 0.6 kcal/mol
* C=C(O)C(=O)CS, energy change 1.5 ± 0.5 kcal/mol   barrier 57.8 ± 0.5 kcal/mol
* C=C1SCC1=O.O, energy change 15.2 ± 0.5 kcal/mol   barrier 69.7 ± 0.5 kcal/mol
* CC1(O)[S+]2[CH-]C21O, energy change 68.2 ± 0.5 kcal/mol   barrier 83.8 ± 0.5 kcal/mol